Computed reactions and their energies (gas phase, electronic energies; reactants and products apart; from a machine-learned potential)

{
 "reactant": "C=C(O)[C-]1C2O[S+]12.SCc1ncco1",
 "reactions_ev": [
  {
   "product": "OC1=C2SO[C@@H]2[C@@H]2N=C(CS)O[C@@H]2C1",
   "reaction_energy": -1.13,
   "error": 0.04
  },
  {
   "product": "OC1=C2SO[C@@H]2[C@H]2OC(CS)=N[C@H]2C1",
   "reaction_energy": -1.14,
   "error": 0.04
  },
  {
   "product": "C/C(O)=C1/SOC1SCc1ncco1",
   "reaction_energy": -0.98,
   "error": 0.04
  },
  {
   "product": "[O-]/C(CC1COC(CS)=N1)=C1/C2O[S+]12",
   "reaction_energy": -1.09,
   "error": 0.04,
   "type": "addition"
  }
 ]
}

{
 "reactant": "C=C(Cl)C(N)F",
 "reactions_ev": [
  {
   "product": "C=C(Cl)C=N.F",
   "reaction_energy": 0.53,
   "error": 0.02,
   "type": "loss of hydrogen fluoride"
  },
  {
   "product": "N[C@@H]1C[C@]1(F)Cl",
   "reaction_energy": 0.76,
   "error": 0.02
  },
  {
   "product": "C=C1NC1F.Cl",
   "reaction_energy": 1.9,
   "error": 0.02,
   "type": "loss of hydrogen chloride"
  },
  {
   "product": "C#CC(N)F.Cl",
   "reaction_energy": 1.46,
   "error": 0.02,
   "type": "loss of hydrogen chloride"
  },
  {
   "product": "NC/C(Cl)=C/F",
   "reaction_energy": 0.4,
   "error": 0.02,
   "type": "[1,3] shift of a group"
  },
  {
   "product": "C=C=C(N)F.Cl",
   "reaction_energy": 1.57,
   "error": 0.02,
   "type": "loss of hydrogen chloride"
  },
  {
   "product": "C=CCl.N=CF",
   "reaction_energy": 0.89,
   "error": 0.02
  }
 ]
}

{
 "reactant": "C=C(C=O)ON(C)CBr",
 "reactions_ev": [
  {
   "product": "C=NCBr.CC(=O)C=O",
   "reaction_energy": -1.11,
   "error": 0.03
  },
  {
   "product": "C/N=C/Br.CC(=O)C=O",
   "reaction_energy": -1.1,
   "error": 0.03
  }
 ]
}